Calculated reaction path (gas phase, electronic energies; ±1.4 kJ/mol)

CO[C@@](C)(O)[C@@H]1CO1 → CC(=O)C1CO1.CO (loss of methanol)

Reactant (Å):
C 0.00 -0.01 0.17
O -1.14 0.11 0.97
O 0.19 1.14 -0.62
C 0.50 2.32 0.10
C 1.15 -0.31 1.11
C -0.12 -1.11 -0.87
C -1.38 -1.79 -1.18
O -0.38 -2.42 -0.37
H -1.86 0.38 0.39
H -0.19 2.46 0.94
H 1.52 2.30 0.48
H 0.39 3.15 -0.59
H 1.21 0.44 1.89
H 0.98 -1.28 1.57
H 2.08 -0.34 0.55
H 0.64 -1.07 -1.64
H -1.51 -2.22 -2.16
H -2.28 -1.52 -0.65

Transition state (Å), 184 kJ/mol above it:
C -0.20 -0.25 0.38
O -1.40 -0.06 0.90
O -0.29 1.21 -0.50
C 0.47 2.33 -0.06
C 0.98 -0.23 1.30
C -0.06 -1.23 -0.75
C -1.24 -1.92 -1.25
O -0.33 -2.58 -0.36
H -1.26 0.98 0.13
H 0.33 2.50 1.01
H 1.52 2.16 -0.28
H 0.13 3.20 -0.62
H 0.87 0.53 2.07
H 1.01 -1.21 1.79
H 1.92 -0.10 0.77
H 0.81 -1.11 -1.39
H -1.23 -2.31 -2.26
H -2.20 -1.67 -0.81

Product (Å), at 33 kJ/mol:
C -0.30 -0.62 0.82
O -1.36 -0.13 1.13
O -0.05 1.48 -1.11
C 0.52 2.66 -0.56
C 0.96 -0.41 1.61
C -0.16 -1.50 -0.39
C -1.35 -2.07 -1.01
O -0.54 -2.86 -0.13
H -0.94 1.39 -0.75
H 0.52 2.64 0.53
H 1.54 2.71 -0.91
H -0.01 3.56 -0.90
H 0.75 0.14 2.52
H 1.41 -1.37 1.85
H 1.67 0.14 1.00
H 0.75 -1.39 -0.97
H -1.31 -2.36 -2.05
H -2.31 -1.79 -0.61

Bond lengths, start to saddle to product (Å; atoms in order): C1–O3 1.41, 1.71, 2.86; O2–H9 0.96, 1.30, 2.46; O3–H9 2.41, 1.17, 0.96